Addition: 25 computed examples (electronic energies, gas phase; relative to separate molecules; closed-shell steps only)

(reaction energy, barrier; eV)
- CC(=O)OCc1ccc(Cl)cc1.Cl → CC(O)(Cl)OCc1ccc(Cl)cc1: 0.26 ± 0.04, 0.90 ± 0.04
- C=P.COC(=O)CC(C)=O → COC(=O)/C=C(\C)OPC: -1.21 ± 0.03, 0.91 ± 0.03
- COC(=O)CCC#N.O=CO → COC(=O)CCC(=N)OC=O: -0.06 ± 0.03, 0.98 ± 0.03
- CC(=O)CCOC(C)=O.Cl → CC(=O)OCCC(C)(O)Cl: -0.38 ± 0.03, 1.00 ± 0.03
- COC(C)=O.[N-]=[N+]=N → COC(C)(O)N=[N+]=[N-]: 0.18 ± 0.02, 1.12 ± 0.02
- C=CO.CC(=O)OCCO → CC(O)(CC=O)OCCO: -0.19 ± 0.02, 1.13 ± 0.02
- C=P.CC(=O)OC[SiH3] → C=C(OC[SiH3])OPC: -0.30 ± 0.02, 1.38 ± 0.02
- C=COC.CC#CCOC(C)=O → COCCC(C)=C=COC(C)=O: -0.83 ± 0.02, 1.43 ± 0.02
- C=CN(C)C.CC(=O)NCOC(C)=O → CC(=O)OC/N=C(/C)OC(C)N(C)C: 0.11 ± 0.04, 1.47 ± 0.04
- COC(=O)CC=O.F → COC(=O)CC(O)F: -0.67 ± 0.02, 1.51 ± 0.02
- C#CCCC(=O)OC.C=COC → COCCC=C=CCC(=O)OC: -0.89 ± 0.02, 1.57 ± 0.02
- C=P.COC(=O)Cc1cccs1 → C=PC1(CC(=O)OC)C=CCS1: -0.28 ± 0.04, 1.69 ± 0.04
- CC(=O)OCCCl.O → CC(O)(O)OCCCl: 0.13 ± 0.02, 1.82 ± 0.02
- C=CC/N=C\P.O=C(S)CCO → OC/C=C(/S)OCCC/N=C\P: 0.20 ± 0.04, 2.07 ± 0.04
- CC1(P)CC1=O.CCC1=NC1C → CC[C@@H]1[C@H](C)N1P[C@@]1(C)CC1=O: -1.45 ± 0.04, 2.17 ± 0.04
- C1=CCC=C1.CC(=O)OC[SiH3] → CC(=O)O[C@@H]([SiH3])[C@H]1C=CCC1: -0.87 ± 0.03, 2.19 ± 0.09
- C#[N+][O-].COC(=O)CCC(C)=O → CC(=O)CCC(=O)OC/C=N\O: -1.46 ± 0.04, 2.20 ± 0.04
- CC(=O)OCF.P → CC(O)(P)OCF: 0.15 ± 0.02, 2.32 ± 0.02
- C=C/C=C/OC.COCCOC(C)=O → C=CC(COC)OC(=C)OCCOC: 0.99 ± 0.02, 2.49 ± 0.02
- C1=CCC=C1.COC(=O)CC(F)F → COC(=O)[C@@H](C(F)F)[C@H]1C=CCC1: -0.79 ± 0.04, 2.54 ± 0.10
- CC1(F)N=C1N.CCC#CPS → CC/C(=C/PS)N1C(=N)C1(C)F: -0.95 ± 0.04, 2.92 ± 0.04
- C=C/C=C/OC.COC(=O)CSC → C=C=C[C@@H](OC)[C@@](O)(CSC)OC: 0.82 ± 0.04, 2.98 ± 0.04
- COC(=O)CCF.c1cc[nH]c1 → COC(=O)C[C@@H](F)[C@H]1C=CCN1: 0.05 ± 0.04, 3.01 ± 0.04
- C=P.COC(=O)CC(=O)OC → COC(=O)CC(=O)OCPC: -1.18 ± 0.03, 3.12 ± 0.03
- CO.COC(=O)COc1ccccc1 → COC(=O)COC1=CC(CO)C=CC1: 0.28 ± 0.03, 3.23 ± 0.03